Calculated reactions (gas phase, no zero-point energy; relative to separate molecules; closed-shell steps only; machine-learned potential)

**C[C@H]1CS[C@]2(F)CC[C@]12O**

| product | barrier (kJ/mol) |
|---|---|
| C=C(F)SCC(C)C(=C)O | 305 ± 9 |
| C=C(C)[C@@]1(O)CC[C@@]1(F)S | 341 ± 9 |
| C[C@@H](CS)[C@@]1(O)CC=C1F | 362 ± 3 |
| CCCSC1(F)CCC1=O | 387 ± 3 |

**CCC(O)C1CC1**

| product | barrier (kJ/mol) |
|---|---|
| C/C=C\C1CC1.O | 302 ± 1 |
| CCCC(=O)CC | 314 ± 1 |
| CCC=C1CC1.O | 330 ± 1 |
| CC/C=C(\O)CC | 341 ± 8 |
| CC.O=CC1CC1 | 377 ± 1 |
| CC(O)CC1CC1 | 418 ± 1 |

**C=C=C(C)/C(=N\C)SC**

| product | barrier (kJ/mol) |
|---|---|
| C=C/C(C)=C(\N=C)SC | 116 ± 3 |
| C=C1C(C)=C(SC)N1C | 191 ± 3 |

**C=NC1=NC1.CSOC(C)=O**

| product | barrier (kJ/mol) |
|---|---|
| CSOC1(C)OCN=C2CN21 | 90 ± 3 |
| CSOC(=O)CC/N=C1/CN1 | 194 ± 3 |
| CSOC1(C)CN=C2CN2O1 | 209 ± 3 |
| C/N=C1/CN1CC(=O)OSC | 245 ± 9 |

**COC(C)/N=C(\C)F**

| product | barrier (kJ/mol) |
|---|---|
| C=C(F)/N=C\C.CO | 239 ± 2 |
| C=C(F)/N=C/C.CO | 254 ± 2 |

**N=C(C=C=O)N=O.[SiH3]C1CCO1**

| product | barrier (kJ/mol) |
|---|---|
| N=C1C=C([O-])O[NH+]1[SiH2]C1CCO1 | 101 ± 4 |
| Nc1cc(=O)on1[SiH2]C1CCO1 | 192 ± 9 |